Computed reactions, easiest found (electronic energies, gas phase; relative to separate molecules; products apart, ions in contact; closed-shell steps only; machine-learned potential)

reactant: C/N=C(/O)Cl.F[C@H](Cl)[C@H]1CO1
product: CNC(=O)Cl.F[C@H](Cl)[C@H]1CO1
barrier: 176 ± 3 kJ/mol
reaction energy: -74 ± 3 kJ/mol

reactant: C/N=C(/O)Cl.F[C@H](Cl)[C@H]1CO1
product: C/N=C(\Cl)O[C@@H](F)[C@H]1CO1.Cl
barrier: 239 ± 3 kJ/mol
reaction energy: -3 ± 3 kJ/mol

reactant: C=C1CCC=C1CS
product: CC1=C2CSC2CC1
barrier: 186 ± 9 kJ/mol
reaction energy: 33 ± 2 kJ/mol

reactant: C=C1CCC=C1CS
product: C=C1CCCC12CS2
barrier: 223 ± 9 kJ/mol
reaction energy: 7 ± 2 kJ/mol

reactant: C=C1CCC=C1CS
product: CC1=C(CS)C=CC1
barrier: 319 ± 2 kJ/mol
reaction energy: -9 ± 2 kJ/mol

reactant: C[C@]1(F)CO[C@@H](S)C1
product: CC(F)(CO)CC=S
barrier: 162 ± 2 kJ/mol
reaction energy: 41 ± 2 kJ/mol

reactant: C[C@]1(F)CO[C@@H](S)C1
product: CC1=CC(S)OC1.F
barrier: 253 ± 2 kJ/mol
reaction energy: 57 ± 2 kJ/mol

reactant: C[C@]1(F)CO[C@@H](S)C1
product: CC1(F)C=COC1.S
barrier: 254 ± 2 kJ/mol
reaction energy: 75 ± 2 kJ/mol

reactant: C[C@]1(F)CO[C@@H](S)C1
product: CC(C=O)CC=S.F
barrier: 268 ± 2 kJ/mol
reaction energy: 64 ± 2 kJ/mol

reactant: C[C@]1(F)CO[C@@H](S)C1
product: CC1=COC(S)C1.F
barrier: 274 ± 2 kJ/mol
reaction energy: 52 ± 2 kJ/mol

reactant: C[C@]1(F)CO[C@@H](S)C1
product: CC(F)(CS)CC=O
barrier: 311 ± 2 kJ/mol
reaction energy: -9 ± 2 kJ/mol

reactant: C[C@]1(F)CO[C@@H](S)C1
product: CC(F)(/C=C\S)CO
barrier: 339 ± 2 kJ/mol
reaction energy: 45 ± 2 kJ/mol

reactant: CS[C@](C)(CO)[C@H](C)P
product: CS[C@]1(C)CP[C@H]1C.O
barrier: 294 ± 3 kJ/mol
reaction energy: 14 ± 3 kJ/mol

reactant: CS[C@](C)(CO)[C@H](C)P
product: CS.C[C@H](P)[C@H](C)C=O
barrier: 298 ± 3 kJ/mol
reaction energy: 57 ± 3 kJ/mol

reactant: CS[C@](C)(CO)[C@H](C)P
product: C/C(=C/O)C(C)P.CS
barrier: 317 ± 9 kJ/mol
reaction energy: 81 ± 3 kJ/mol

reactant: CS[C@](C)(CO)[C@H](C)P
product: C.CSC(C)(C=P)CO
barrier: 389 ± 9 kJ/mol
reaction energy: 75 ± 3 kJ/mol

reactant: CS[C@](C)(CO)[C@H](C)P
product: C=O.CS[C@@H](C)[C@H](C)P
barrier: 392 ± 3 kJ/mol
reaction energy: 88 ± 3 kJ/mol

reactant: C=C=NC(=N)/C(C)=C(\Cl)CC
product: CCC(Cl)(CC#N)C(C)=C=N
barrier: 125 ± 3 kJ/mol
reaction energy: -77 ± 3 kJ/mol

reactant: CC=C=NCN.Cc1cnc(C)[nH]1
product: C/C=C(\N=C\N)C1(C)CN=C(C)N1
barrier: 153 ± 4 kJ/mol
reaction energy: -100 ± 4 kJ/mol

reactant: C=CC(Br)ONSC
product: C/C=C/Br.CSN=O
barrier: 180 ± 2 kJ/mol
reaction energy: 39 ± 2 kJ/mol

reactant: C=CC(Br)ONSC
product: C/C=C\Br.CSN=O
barrier: 189 ± 3 kJ/mol
reaction energy: 37 ± 2 kJ/mol

reactant: C=CC(Br)ONSC
product: CSNOC/C=C/Br
barrier: 204 ± 9 kJ/mol
reaction energy: 17 ± 2 kJ/mol

reactant: C=C=N/C=C(/CC(C)N)N[SiH3]
product: Cc1ncc(CC(C)N)n1[SiH3]
barrier: 173 ± 3 kJ/mol
reaction energy: -176 ± 3 kJ/mol

reactant: C=C=N/C=C(/CC(C)N)N[SiH3]
product: C[C@H](N)C[C@@]1(N[SiH3])C=CN=C1
barrier: 342 ± 3 kJ/mol
reaction energy: -49 ± 3 kJ/mol

reactant: C[BH2-]/[NH+]=C\c1ccc(Cl)cc1
product: CBN/C=C1/C=CC(Cl)=CC1
barrier: 103 ± 3 kJ/mol
reaction energy: -32 ± 3 kJ/mol

reactant: C[BH2-]/[NH+]=C\c1ccc(Cl)cc1
product: CB/N=C\c1ccc(Cl)cc1.[H][H]
barrier: 248 ± 9 kJ/mol
reaction energy: 17 ± 3 kJ/mol

reactant: C[BH2-]/[NH+]=C\c1ccc(Cl)cc1
product: CBN[C@H]1C2=CC=C(Cl)C[C@H]21
barrier: 277 ± 3 kJ/mol
reaction energy: 120 ± 3 kJ/mol

reactant: C[BH2-]/[NH+]=C\c1ccc(Cl)cc1
product: BN(C)Cc1ccc(Cl)cc1
barrier: 330 ± 3 kJ/mol
reaction energy: -71 ± 3 kJ/mol

reactant: CCC(N)(O)C(=O)NC
product: CCC(=O)C(=O)NC.N
barrier: 161 ± 3 kJ/mol
reaction energy: 49 ± 3 kJ/mol

reactant: CCC(N)(O)C(=O)NC
product: CCC(N)(O)/C(O)=N\C
barrier: 221 ± 3 kJ/mol
reaction energy: 91 ± 3 kJ/mol

reactant: CCC(N)(O)C(=O)NC
product: CCC(=N)C(=O)NC.O
barrier: 255 ± 3 kJ/mol
reaction energy: 61 ± 3 kJ/mol

reactant: CCC(N)(O)C(=O)NC
product: C/C=C(/N)C(=O)NC.O
barrier: 301 ± 3 kJ/mol
reaction energy: 83 ± 3 kJ/mol

reactant: CCC(N)(O)C(=O)NC
product: C[CH-]C([NH3+])(O)C(=O)NC
barrier: 329 ± 3 kJ/mol
reaction energy: 304 ± 3 kJ/mol

reactant: CCC(N)(O)C(=O)NC
product: CC.CNC(=O)C(N)=O
barrier: 335 ± 3 kJ/mol
reaction energy: -4 ± 3 kJ/mol

reactant: CCC(N)(O)C(=O)NC
product: CCC(N)O.CN=C=O
barrier: 397 ± 3 kJ/mol
reaction energy: 107 ± 3 kJ/mol

reactant: [O-]C(F)(F)CC(F)(F)F
product: F.[O-]/C(F)=C/C(F)(F)F
barrier: 57 ± 3 kJ/mol
reaction energy: -11 ± 3 kJ/mol

reactant: [O-]C(F)(F)CC(F)(F)F
product: [O-][C@H](F)[C@@H](F)C(F)(F)F
barrier: 296 ± 3 kJ/mol
reaction energy: 122 ± 3 kJ/mol

reactant: [O-]C(F)(F)CC(F)(F)F
product: O=C(F)CC(F)(F)F.[F-]
barrier: 304 ± 3 kJ/mol
reaction energy: 165 ± 3 kJ/mol

reactant: [O-]C(F)(F)CC(F)(F)F
product: [O-]C(F)(CF)C(F)(F)F
barrier: 391 ± 3 kJ/mol
reaction energy: 86 ± 3 kJ/mol

reactant: CCNC(C)(C)CSC
product: C=C(C)CSC.CCN
barrier: 284 ± 3 kJ/mol
reaction energy: 76 ± 3 kJ/mol

reactant: CCNC(C)(C)CSC
product: C=S.CCNC(C)(C)C
barrier: 332 ± 9 kJ/mol
reaction energy: 109 ± 3 kJ/mol

reactant: CCNC(C)(C)CSC
product: C.CCN/C(C)=C\SC
barrier: 393 ± 3 kJ/mol
reaction energy: 54 ± 3 kJ/mol